Computed barriers and reaction energies (gas phase, electronic energies; reactants and products apart; closed-shell steps only; machine-learned potential)

CO[CH:1]1[CH2:2][C:3]12CC2 → CO[C:1](=[CH2:2])[CH:3]1CC1 (rearrangement): broken C1–H4, C2–C3; formed C3–H4; barrier 74 ± 1 kcal/mol; energy change -21 ± 1 kcal/mol

C[O:1][CH:2]1C[C:3]12C[CH2:4]2 → C[O:1][CH2:4]C[C:3]1=[CH:2]C1 (rearrangement): broken O1–C2, C3–C4; formed O1–C4; barrier 81 ± 1 kcal/mol; energy change 10 ± 1 kcal/mol

C[O:1][CH:2]1C2(CC2)[CH2:3]1 → C1CC12[CH:2]=[CH:3]2.C[OH:1] (loss of methanol): broken O1–C2, C3–H4; formed O1–H4; barrier 81 ± 1 kcal/mol; energy change 44 ± 1 kcal/mol

CO[CH:1]1C[C:2]12C[CH2:3]2 → CO[C:1]1=[C:2](C[CH3:3])C1 (rearrangement): broken C1–H4, C2–C3; formed C3–H4; barrier 92 ± 2 kcal/mol; energy change 8 ± 1 kcal/mol

COC1C[C:1]12[CH2:2][CH2:3]2 → COC1C/[C:1]1=[CH:2]\[CH3:3] (rearrangement): broken C1–C3, C2–H4; formed C3–H4; barrier 106 ± 1 kcal/mol; energy change -4 ± 1 kcal/mol


COC1=N[C:1]1=[O:2].ClC1=CN2C1[NH:3]2 → COC1=N[C@@:1]1([OH:2])[N:3]1[C@H]2C(Cl)=CN21 (addition): broken N3–H4; formed C1–N3, O2–H4; barrier 37 ± 1 kcal/mol; energy change -7 ± 1 kcal/mol


C[C@H:1]1[CH2:2][C@:3]1(F)CCl → C[C:1](=[CH2:2])[CH:3](F)CCl (rearrangement): broken C1–H4, C2–C3; formed C3–H4; barrier 70 ± 1 kcal/mol; energy change -7 ± 1 kcal/mol

F[C@@]1(CCl)[C@@H:2]([CH3:1])[CH2:3]1 → FC(CCl)([CH:2]=[CH2:1])[CH3:3] (rearrangement): broken C1–H4, C2–C3; formed C3–H4; barrier 73 ± 1 kcal/mol; energy change -9 ± 1 kcal/mol

C[C@H:1]1C[C@:2]1(F)[CH2:3]Cl → C[CH2:1]C/[C:2](F)=[CH:3]/Cl (rearrangement): broken C1–C2, C3–H4; formed C1–H4; barrier 75 ± 2 kcal/mol; energy change -6 ± 1 kcal/mol


O=C(O)N=C=C(F)C1=C[CH2:1][O:2]1 → O=C(O)N=C=C(F)C(C=[CH2:1])=[O:2] (ring opening): broken C1–O2; barrier 26 ± 1 kcal/mol; energy change -28 ± 1 kcal/mol

O=C(O)N=[C:1]=C(F)C1=[CH:2]CO1 → O=C(O)/N=[C:1]1/C(F)=C2OC[CH:2]21 (ring closure (ring of 4)): formed C1–C2; barrier 30 ± 1 kcal/mol; energy change 12 ± 1 kcal/mol

O=[C:1]([OH:2])[N:3]=C=C(F)C1=CCO1 → FC(=C=[NH:3])C1=CCO1.O=[C:1]=[O:2] (loss of carbon dioxide): broken C1–N3, O2–H4; formed N3–H4; barrier 39 ± 1 kcal/mol; energy change -9 ± 1 kcal/mol

O=[C:1](O)[N:2]=C=C(F)C1=[CH:3]CO1 → O=[C:1](O)[CH:3]1CO/C1=C(/F)C#[N:2] ([1,5] shift of a group): broken C1–N2; formed C1–C3; barrier 63 ± 1 kcal/mol; energy change -37 ± 1 kcal/mol

O=C(O)N=[C:1]=C(F)C1=C[CH2:2]O1 → O=C(O)/N=[CH:1]/C(F)=C1/C=[CH:2]O1 ([1,5] hydrogen shift): broken C2–H3; formed C1–H3; barrier 67 ± 1 kcal/mol; energy change -15 ± 1 kcal/mol


N/N=C/C#C[CH:1]1O[CH2:2]1 → N/N=C/C#C[CH-:1][O+]=[CH2:2] (ring opening): broken C1–C2; barrier 51 ± 2 kcal/mol; energy change 33 ± 1 kcal/mol

C(#C/[CH:3]=[N:2]/[NH2:1])C1CO1 → C(#C[C:3]#[N:2])C1CO1.[NH3:1] (loss of ammonia): broken N1–N2, C3–H4; formed N1–H4; barrier 57 ± 1 kcal/mol; energy change -17 ± 1 kcal/mol

N/N=C/C#C[CH:1]1[CH2:2][O:3]1 → N/N=C/C#C[C:1]([CH3:2])=[O:3] (rearrangement): broken C1–H4, C2–O3; formed C2–H4; barrier 64 ± 2 kcal/mol; energy change -29 ± 1 kcal/mol

N/[N:1]=C/C#C[CH:2]1CO1 → N[NH:1]C=C=C=[C:2]1CO1 ([1,5] hydrogen shift): broken C2–H3; formed N1–H3; barrier 70 ± 1 kcal/mol; energy change 24 ± 1 kcal/mol

N/N=[CH:1]/C#C[CH:2]1C[O:3]1 → NN=[C:1]=C=C=[CH:2]C[OH:3] (rearrangement): broken C1–H4, C2–O3; formed O3–H4; barrier 70 ± 1 kcal/mol; energy change 3 ± 1 kcal/mol

C(/C=N/[NH2:1])#[C:2]C1CO1 → C(=CN=[NH:1])=[CH:2]C1CO1 ([1,5] hydrogen shift): broken N1–H3; formed C2–H3; barrier 82 ± 1 kcal/mol; energy change 6 ± 1 kcal/mol


OB(CF)[CH:2]=[O:1].ON[CH2:4]C(Cl)=[CH2:3] → ON/[CH:4]=C(\Cl)[CH2:3][CH:2](B(O)CF)[OH:1] (addition): broken C4–H5; formed O1–H5, C2–C3; barrier 20 ± 1 kcal/mol; energy change -26 ± 1 kcal/mol

O=C[B:1](O)[CH2:2]F.ONC[C:4](Cl)=[CH2:3] → O=C[B:1](O)[C:4](Cl)(CNO)[CH2:3][CH2:2]F (two become one): broken B1–C2; formed B1–C4, C2–C3; barrier 36 ± 1 kcal/mol; energy change -29 ± 1 kcal/mol

C=[C:3](CNO)[Cl:4].O=[CH:1][B:2](O)CF → C=[C:3](CNO)[CH:1]=O.O[B:2](CF)[Cl:4] (exchange): broken C1–B2, C3–Cl4; formed C1–C3, B2–Cl4; barrier 51 ± 1 kcal/mol; energy change -36 ± 1 kcal/mol